Computed reactions and barriers (gas phase, electronic energies; products apart; closed-shell steps only; from a machine-learned potential)

N#CC(CCO)(NO)[S:1][CH2:2][NH2:3]>>N#CC(CCO)(NO)[SH:1].[CH2:2]=[NH:3]
broken S1–C2, N3–H4; formed S1–H4
barrier 37.3 ± 0.8 kcal/mol; ΔE = 24.2 ± 0.8 kcal/mol

N[CH2:4][S:3][C:2](C#[N:1])(CCO)NO>>N[CH:4]=[S:3].OCC[C:2](=C=[NH:1])NO
broken C2–S3, C4–H5; formed N1–H5
barrier 53.8 ± 0.8 kcal/mol; ΔE = 30.4 ± 0.8 kcal/mol

N#C[C:1](CCO)([NH:2][OH:3])[S:4]CN>>N#C[C:1](CCO)([NH:2][S:4]CN)[OH:3]
broken C1–S4, N2–O3; formed C1–O3, N2–S4
barrier 60.5 ± 0.8 kcal/mol; ΔE = -27.0 ± 0.8 kcal/mol

NCS[C:2](C#[N:1])(NO)[CH2:3][CH2:4]O>>NCS[C:2](=C=[NH:1])NO.O[CH:4]=[CH2:3]
broken C2–C3, C4–H5; formed N1–H5
barrier 68.9 ± 0.8 kcal/mol; ΔE = 44.5 ± 0.8 kcal/mol

N#C[C:1](SCN)([CH2:2]CO)[NH:3]O>>N#C/[C:1](SCN)=[CH:2]/CO.O[NH2:3]
broken C1–N3, C2–H4; formed N3–H4
barrier 76.9 ± 0.8 kcal/mol; ΔE = 16.8 ± 0.8 kcal/mol

NCSC(CCO)(N[OH:3])[C:2]#[N:1]>>NCSC1(CCO)N[O:3][C:2]1=[NH:1]
broken O3–H4; formed N1–H4, C2–O3
barrier 81.7 ± 0.8 kcal/mol; ΔE = 5.9 ± 0.8 kcal/mol

CC[N:1]1[CH2:2][O:3][P:4](C)[CH2:5]1>>CC[N+:1](=[CH2:2])[P:4](C)([O-:3])=[CH2:5]
broken N1–C5, C2–O3; formed N1–P4
barrier 51.9 ± 0.6 kcal/mol; ΔE = 16.5 ± 0.6 kcal/mol

CCN1C[O:1][P:2]([CH3:3])C1>>CCN(C[OH:1])C[P:2]=[CH2:3]
broken O1–P2, C3–H4; formed O1–H4
barrier 64.1 ± 0.6 kcal/mol; ΔE = 34.8 ± 0.6 kcal/mol

CP1C[N:3]([CH2:2][CH3:1])CO1>>CP1C[NH:3]CO1.[CH2:1]=[CH2:2]
broken C1–H4, C2–N3; formed N3–H4
barrier 73.1 ± 0.6 kcal/mol; ΔE = 21.3 ± 0.6 kcal/mol

O=CC1=CC[CH:2]([CH3:1])[O:3]1>>O=C/C(=C/C[CH:2]=[CH2:1])[OH:3]
broken C1–H4, C2–O3; formed O3–H4
barrier 60.2 ± 2.0 kcal/mol; ΔE = 5.6 ± 0.3 kcal/mol

C[CH:1]1[CH2:2][CH:3]=C(C=O)[O:4]1>>C/[CH:1]=[CH:2]\[CH2:3]C(C=O)=[O:4]
broken C1–O4, C2–H5; formed C3–H5
barrier 67.5 ± 0.3 kcal/mol; ΔE = 5.2 ± 0.3 kcal/mol

C[CH:1]1OC(C=[O:3])=C[CH2:2]1>>C[CH:1]1OC(C=[CH2:2])=C[O:3]1
broken C1–C2; formed C1–O3
barrier 68.8 ± 0.4 kcal/mol; ΔE = 11.9 ± 0.3 kcal/mol

O=CC1=[CH:3]C[CH:2]([CH3:1])[O:4]1>>O=CC([CH2:3]C[CH:2]=[CH2:1])=[O:4]
broken C1–H5, C2–O4; formed C3–H5
barrier 71.2 ± 0.3 kcal/mol; ΔE = 6.4 ± 0.3 kcal/mol

CC1OC(C=[O:2])=C[CH2:1]1>>CC1O/C(=C\[OH:2])C=[CH:1]1
broken C1–H3; formed O2–H3
barrier 81.8 ± 0.3 kcal/mol; ΔE = 3.8 ± 0.3 kcal/mol

C[C@H:1]1[SiH2:2]C[C@@H:3]1[O:4]S>>C/[CH:1]=[CH:3]\C[SiH2:2][O:4]S
broken C1–Si2, C3–O4; formed Si2–O4
barrier 42.6 ± 0.5 kcal/mol; ΔE = -31.4 ± 0.5 kcal/mol

C[C@H]1[SiH2:1][CH2:2][C@@H:3]1[O:4][SH:5]>>CC([SiH2:1][SH:5]=[O:4])[CH:3]=[CH2:2]
broken Si1–C2, C3–O4; formed Si1–S5
barrier 46.1 ± 0.5 kcal/mol; ΔE = 1.9 ± 0.5 kcal/mol

C[C@H:1]1[SiH2]C[C@@H:2]1[O:3][SH:4]>>C[CH:1]([SiH2]C[CH:2]=[O:3])[SH:4]
broken C1–C2, O3–S4; formed C1–S4
barrier 68.0 ± 0.5 kcal/mol; ΔE = -30.1 ± 0.5 kcal/mol

C=C1C(=C)[CH:2]([NH2:3])[O:1]1>>C=C(C(=C)[CH:2]=[NH:3])[OH:1]
broken O1–C2, N3–H4; formed O1–H4
barrier 31.4 ± 0.5 kcal/mol; ΔE = -12.2 ± 0.5 kcal/mol

C=[C:1]1[O:2][CH:3](N)[C:4]1=C>>C=[C:1]=[C:4]=C.N[CH:3]=[O:2]
broken C1–O2, C3–C4
barrier 70.1 ± 0.5 kcal/mol; ΔE = 18.5 ± 0.5 kcal/mol

C[C:1]1=[C:2]2CC[SiH2]C2(N)C[PH:3]1>>C[C@@H:1]1[C@@:2]23CC[SiH2][C@@]2(N)C[P:3]13
broken P3–H4; formed C1–H4, C2–P3
barrier 53.6 ± 2.1 kcal/mol; ΔE = 18.5 ± 0.7 kcal/mol

C[C:1]1=[C:2]2CC[SiH2]C2([NH2:3])CP1>>C[C@@H:1]1PC[C@]23[SiH2]CC[C@@:2]21[NH:3]3
broken N3–H4; formed C1–H4, C2–N3
barrier 70.1 ± 0.7 kcal/mol; ΔE = 7.1 ± 0.7 kcal/mol

CC1=C2CC[SiH2][C:1]2([NH2:2])[CH2:3]P1>>C/C(P[CH3:3])=C1\CC[SiH2][C:1]1=[NH:2]
broken C1–C3, N2–H4; formed C3–H4
barrier 99.9 ± 0.7 kcal/mol; ΔE = 16.0 ± 0.7 kcal/mol